Loss of fluoromethane: 6 computed examples (gas phase, electronic energies; products apart; closed-shell steps only; ±3 kJ/mol)

(reaction energy, barrier; kJ/mol)
N[C@H]1OC[C@](O)(CF)OC1=O>>CF.NC1OCC(=O)OC1=O  44  397
CC(O)(CF)SN>>CC(=O)SN.CF  29  380
CCC(F)(/C=C/N)SC>>CCC(=S)/C=C/N.CF  70  359
COC(F)(Cl)Cl>>CF.O=C(Cl)Cl  12  308
COC1=NCCC1(C)CF>>CF.COC1=C(C)CC=N1  132  350
CNC(N)(F)C(C)(C)NO>>CC(C)(NO)C(=N)N.CF  59  328